Reactions found by calculation (electronic energies, gas phase; relative to separate molecules; machine-learned potential, ±0.8 kcal/mol)

OP1CC1[OH:1].[NH2+]=C(F)[C:3]([O-])=[O:2]>>[NH2+]=C(F)[C@:3]([O-])([O:1][C@@H]1CP1O)[OH:2]
broken O1–H4; formed O1–C3, H4–O2
barrier 15.0 kcal/mol; ΔE = +3.6 kcal/mol